Lowest calculated barriers found (electronic energies, gas phase; products apart; closed-shell steps only; from a machine-learned potential)

{
  "reactant": "NSC(F)=C=S",
  "reactions_kcal_mol": [
    {
      "product": "FC1=C([S-])[NH2+]S1",
      "reaction_energy": 18,
      "barrier": 19,
      "error": 1,
      "type": "ring closure (ring of 4)"
    },
    {
      "product": "N[S+]=C=C(F)[S-]",
      "reaction_energy": 13,
      "barrier": 42,
      "error": 1,
      "type": "[1,2] shift of a group"
    },
    {
      "product": "N=[S+]/C(F)=C/[S-]",
      "reaction_energy": 6,
      "barrier": 43,
      "error": 2,
      "type": "[1,4] hydrogen shift"
    },
    {
      "product": "NSSC#CF",
      "reaction_energy": 16,
      "barrier": 46,
      "error": 1,
      "type": "[1,3] shift of a group"
    },
    {
      "product": "FC#CS.N=S",
      "reaction_energy": 64,
      "barrier": 62,
      "error": 2
    },
    {
      "product": "NSC#CSF",
      "reaction_energy": 14,
      "barrier": 68,
      "error": 1,
      "type": "[1,3] shift of a group"
    }
  ]
}


{
  "reactant": "CSON(C)C(=S)NOSO",
  "reactions_kcal_mol": [
    {
      "product": "CSON(C)/C(S)=N\\OSO",
      "reaction_energy": 6,
      "barrier": 36,
      "error": 1,
      "type": "[1,3] hydrogen shift"
    },
    {
      "product": "C=S.CN(O)C(=S)NOSO",
      "reaction_energy": 13,
      "barrier": 62,
      "error": 1
    },
    {
      "product": "CNOSC.OSON=C=S",
      "reaction_energy": 29,
      "barrier": 90,
      "error": 1
    }
  ]
}


{
  "reactant": "C=N/C=C([SiH3])\\C(=C/Cl)NC",
  "reactions_kcal_mol": [
    {
      "product": "CNC1=C([SiH3])C=NCC1Cl",
      "reaction_energy": -26,
      "barrier": 21,
      "error": 1,
      "type": "ring closure (ring of 6)"
    }
  ]
}


{
  "reactant": "CN[C@H]1CC(N)=C[C@@H]1C",
  "reactions_kcal_mol": [
    {
      "product": "CN[C@H]1CC(=N)C[C@@H]1C",
      "reaction_energy": -3,
      "barrier": 73,
      "error": 1,
      "type": "[1,3] hydrogen shift"
    }
  ]
}